Calculated reactions, lowest barriers found (electronic energies, gas phase; products apart)

product, barrier, reaction energy (kcal/mol)

Start: CCSC(C)(C)NC
CCS.CN=C(C)C	40 ± 1	16 ± 1
C=C.CNC(C)(C)S	81 ± 1	25 ± 1
C.CCS/C(C)=N/C	82 ± 2	10 ± 1
C.CCS/C(C)=N\C	95 ± 2	11 ± 1


Start: C#CN(OCC)/C(=C/C)CS
C=C=N/C(=C/C)CS.CC=O	27 ± 1	-46 ± 1
CCO[N+]1=C(CS)C(C)C=[C-]1	37 ± 1	2 ± 1
C/C=C1\C(S)C[C]N1OCC	51 ± 1	-15 ± 1
C=C1SC/C(=C\C)N1OCC	55 ± 2	-43 ± 1